Retro-[2+2] cycloaddition: 12 computed examples (gas phase, no zero-point energy; products apart; closed-shell steps only; machine-learned potential)

barrier, reaction energy in kcal/mol
CC1(O)NC(=S)O1 | CC(=N)O.O=C=S | 25.1 ± 0.5 | -19.0 ± 0.5
C[C@@H]1O[C@]2(O[C@H](Cl)S2)[C@@H]1Cl | C[C@@H]1OC(=S)[C@@H]1Cl.O=CCl | 36.7 ± 0.7 | -2.8 ± 0.7
C#CC1(SCC)CC(C)=N1 | C#CC(=C)SCC.CC#N | 36.9 ± 2.1 | -3.1 ± 0.7
CC(=O)[C@@]1(S)C[C@@H](S)O1 | C=C(S)C(C)=O.O=CS | 48.7 ± 0.6 | -2.5 ± 0.7
CCC1(O)CCS1 | C=C(O)CC.C=S | 49.4 ± 0.5 | 30.8 ± 0.5
COC#CC1=NCN1 | C=N.COC#CC#N | 50.7 ± 2.1 | -1.9 ± 0.6
O[C@@H]1NC[C@H]1S | C=CS.N=CO | 55.4 ± 0.4 | 4.2 ± 0.4
C[C@@H]1[C@@H](F)O[C@@]1(N)OC(Cl)Cl | C/C=C/F.NC(=O)OC(Cl)Cl | 55.8 ± 0.8 | -4.7 ± 0.8
C#CC1(C)COC1=C=CC | C#CC(=C)C.CC=C=C=O | 60.4 ± 0.4 | 3.4 ± 0.4
CC(C)[C@@]1(C)C[C@H](O)N1 | C=C(C)C(C)C.N=CO | 63.2 ± 2.1 | 6.4 ± 0.6
C/C(F)=C1\OCN1C | C=NC.CC(F)=C=O | 65.3 ± 0.6 | 14.4 ± 0.6
CC1(F)OCP1N | C/C(F)=P/N.C=O | 68.0 ± 0.5 | 25.6 ± 0.5